Computed reactions and their energies (electronic energies, gas phase; reactants and products apart; closed-shell steps only; ±0.7 kcal/mol)

product, reaction energy (kcal/mol)

C=C1CCC1O.CON1NC(=O)O1
CON1OC(=O)N1[C@]1(C)CC[C@H]1O	-30
CON1OC(=O)N1C[C@H]1CC[C@@H]1O	-24


NSO/N=C1/C=C(O)CC1
NSO/N=C1\CCC(=O)C1	-3
CC/C(C=C=O)=N\OSN	14
NSONC1=CC(=O)CC1	-1
NSONC1=CC(O)=CC1	18


CC[C@]1(C)C(C)=C(C)[C@@H]1C
C/C=C(C)/C(C)=C(/C)CC	-2
C/C=C(\C)C(C)/C(C)=C/C	-2
C=CC(C)(CC)/C(C)=C/C	3
C=C=C(C)[C@H](C)[C@H](C)CC	12


CSN(N)/C(=C\S)OC(C)C
CC(C)O/C(C=S)=N\N.CS	-2
C=S.CC(C)O/C(CS)=N\N	3
C=S.CC(C)O/C(CS)=N/N	1